Calculated relative energies of isomers, kcal/mol (gas phase, electronic energies; best shapes found; ±0.6 kcal/mol)

| isomer | energy |
|---|---|
| OB(O)OCc1ccc(Cl)cc1 | 0.0 |
| OB1OCC2(C=CC(Cl)=CC2)O1 | 24.3 |
| OB1OC[C@@H]2C=CC(Cl)=C[C@H]2O1 | 24.4 |
| C=C1C=CC(Cl)=CC1OB(O)O | 31.2 |

| isomer | energy |
|---|---|
| C[C@@H]1CC[C@](C)(Cl)C1 | 0.0 |
| C[C@@H]1CC[C@H](C)[C@@H]1Cl | 1.5 |
| C[C@H]1C[C@@H](C)[C@@H](Cl)C1 | 1.9 |
| C[C@@H]1CC[C@H](CCl)C1 | 4.2 |
| C=CCCC(C)(C)Cl | 16.8 |